Calculated reactions, lowest barriers found (electronic energies, gas phase; relative to the pair in contact; products in contact; from a machine-learned potential, ±0.6 kcal/mol)

# COCCC(=O)OC.C[S-]

| product | barrier (kcal/mol) | reaction energy (kcal/mol) | kind |
|---|---|---|---|
| COC/C=C(\[O-])OC.CS | 14 | 13 | hydrogen transfer between molecules |

---

# C=[NH2+].CC#CCC(=O)OC

| product | barrier (kcal/mol) | reaction energy (kcal/mol) | kind |
|---|---|---|---|
| C=C=C(C[NH3+])CC(=O)OC | 23 | -19 | addition |
| C=C=C(CC(=O)OC)[NH2+]C | 37 | -9 | addition |

---

# COC(=O)CF.C[O-]

| product | barrier (kcal/mol) | reaction energy (kcal/mol) | kind |
|---|---|---|---|
| CO.CO/C([O-])=C/F | 1 | -6 | hydrogen transfer between molecules |
| COCF.CO[C-]=O | 48 | 9 | substitution at carbon |
| C=O.COC(C)=O.[F-] | 57 | -28 | loss of fluoride |
| CO.CO/C([O-])=C\F | 67 | -5 |  |